Lowest calculated barriers found (electronic energies, gas phase; reactants and products apart)

C=C=CC(C)S.CC(C)N=C=N

| product | barrier (kJ/mol) | reaction energy (kJ/mol) |
|---|---|---|
| C=C=CC(C)SC(=N)NC(C)C | 133 ± 4 | -94 ± 4 |
| CC(S)/C=C\CN(C#N)C(C)C | 136 ± 4 | -138 ± 4 |
| CC(C)=NC(=N)C/C=C/C(C)S | 153 ± 4 | -159 ± 4 |
| CC(S)C#CCN/C=N\C(C)C | 230 ± 4 | -34 ± 4 |

* * *

CCCC1=C(C)[C@@H](F)[C@H]1C

| product | barrier (kJ/mol) | reaction energy (kJ/mol) |
|---|---|---|
| C/C=C(CCC)\C(C)=C\F | 152 ± 3 | -3 ± 3 |
| CC/C=C1\C(C)=CC1C.F | 240 ± 3 | 63 ± 3 |
| C=C.C=C1[C@@H](C)[C@@H](F)[C@H]1C | 261 ± 3 | 126 ± 3 |
| CCC=C=C(C)C(F)CC | 329 ± 9 | 34 ± 3 |